[R]C=C=C with imidazole (addition): calculated barriers for 6 substituents R (gas phase, electronic energies; relative to separate molecules; lowest routes found; ±0.7 kcal/mol)

R = amino: C=C=CN.c1c[nH]cn1 → C/C(=C\N)C1C=NC=N1

| R | barrier (kcal/mol) | reaction energy (kcal/mol) |
|---|---|---|
| methoxymethyl | 48.0 | -20.5 |
| amino | 47.3 | -24.9 |
| fluoro | 47.1 | -26.4 |
| dihydroxyboryl | 49.2 | -16.7 |
| trimethylsilyl | 47.1 | -16.8 |
| methyl | 48.3 | -20.6 |